Easiest reactions found, calculated (electronic energies, gas phase; reactants and products apart; closed-shell steps only; from a machine-learned potential)

product, reaction energy, barrier (kcal/mol)

**C/C=C(\C=O)C([SiH3])CC**
CC[C@@H]1[SiH2][C@]1(C=O)CC	7.8 ± 0.6	50.3 ± 0.6
C=C.CC/C(C=O)=C\[SiH3]	24.1 ± 0.6	57.7 ± 0.6  (loss of ethylene)
C/C=C(\C=[OH+])C([SiH2-])CC	55.2 ± 2.1	60.7 ± 2.1  ([1,5] hydrogen shift)
CCC1=CO[SiH2]C1CC	-35.6 ± 0.6	64.8 ± 0.6
C[C@@H]1CC[C@@H]([SiH3])/C1=C/O	-5.4 ± 0.6	82.7 ± 0.7
**CCOC1(Br)CCC=C1C**
CCOC1=C(C)C(Br)CC1	1.5 ± 0.7	26.1 ± 0.7  ([1,3] shift of a group)
Br.CCOC1=C(C)C=CC1	23.4 ± 0.7	26.8 ± 0.7  (loss of hydrogen bromide)
CC1=C(Br)CC=C1.CCO	20.4 ± 0.7	70.8 ± 0.7  (loss of ethanol)
C[C@@]12CCC[C@]1(Br)OCC2	-13.4 ± 0.7	97.1 ± 0.7
**C=C[C@@]1(O)C[C@@]1(O)ON**
C=C[C-]([OH2+])CC(=O)ON	35.0 ± 0.7	45.2 ± 0.6
C=CC(=O)C(C)(O)ON	-28.8 ± 0.6	53.7 ± 2.1
C=CC1(O)CC1=O.NO	26.6 ± 0.6	55.9 ± 0.7
**CC/N=C1/NS1.O=c1so/c(=N\O)s1**
CC/N=C1\SN1C(=O)S/C(=N/O)OS	2.2 ± 1.0	37.2 ± 1.0